Calculated reaction energies (gas phase, electronic energies; products apart; ±0.6 kcal/mol)

reaction, reaction energy (kcal/mol)
C=CC1=C(C)CC(O)(Br)C1 >> Br.C=CC1=C(C)CC(=O)C1  7.9
C=CC1=C(C)CC(O)(Br)C1 >> C=CC(=C)C(C)CC(=O)Br  5.1
C=CC1=C(C)CC(O)(Br)C1 >> C=CC1=C(C)CC(Br)=C1.O  14.7
C=CC1=C(C)CC(O)(Br)C1 >> C=CC1=C(C)C=C(Br)C1.O  13.3
C=CC1=C(C)CC(O)(Br)C1 >> C/C=C1/CC(O)(Br)C=C1C  0.4
C=CC1=C(C)CC(O)(Br)C1 >> C=C/C(C)=C(\C)CC(=O)Br  4.9
CC(C)O/C(N)=C/N >> C=CC.NCC(N)=O  -5.8
CC(C)O/C(N)=C/N >> CC(C)[OH+]/C([NH-])=C/N  59.9
CO[C@]1(F)C[C@]1(C)N >> C=C(OC)C(C)(N)F  -16.1
CO[C@]1(F)C[C@]1(C)N >> COC(C)(F)C(C)=N  -20.1
CO[C@]1(F)C[C@]1(C)N >> C=C(C)N.CO[C]F  37.5
CO[C@]1(F)C[C@]1(C)N >> CO[C@]1(F)[CH-][C@]1(C)[NH3+]  59.0
CO[C@]1(F)C[C@]1(C)N >> COC1=CC1(C)N.F  37.9
CO[C@]1(F)C[C@]1(C)N >> C=C1CC1(F)OC.N  30.2
CO[C@]1(F)C[C@]1(C)N >> CC1(N)C=C1F.CO  49.2
CC(=C=O)/N=C/O >> CC1=NC(O)C1=O  1.7
CC(=C=O)/N=C/O >> CC(=C=O)NC=O  -11.1
C=C1NCCC1(Br)Br >> BrCC1=C(Br)CCN1  -3.2
C=C1NCCC1(Br)Br >> Br.C=C1NCC=C1Br  14.0
C=C1NCCC1(Br)Br >> CC1=NCCC1(Br)Br  -9.8
C=C1NCCC1(Br)Br >> CC1=C(Br)CC(Br)N1  -9.2
C=C1NCCC1(Br)Br >> C=C1NCC1(Br)CBr  17.3
C=C1NCCC1(Br)Br >> C=CNC(C)=C(Br)Br  16.0
C=C1NCCC1(Br)Br >> C=NC(=C)C(C)(Br)Br  15.9
C[C@H]1N=CO[C@@]1(Cl)C(=O)F >> Cc1ncoc1C(=O)F.Cl  -3.7
C[C@H]1N=CO[C@@]1(Cl)C(=O)F >> C=C/N=C\O/C(Cl)=C(\O)F  47.7
C[C@H]1N=CO[C@@]1(Cl)C(=O)F >> [C-]#[N+][C@H](C)[C@](O)(Cl)C(=O)F  18.3
C[C@H]1N=CO[C@@]1(Cl)C(=O)F >> C/C=N/C1OC(F)=C(Cl)O1  44.6
C[C@H]1N=CO[C@@]1(Cl)C(=O)F >> C=CC(Cl)(OC=N)C(=O)F  19.4
C[C@H]1N=CO[C@@]1(Cl)C(=O)F >> C/C(=N/C=O)C(Cl)C(=O)F  6.1
C[C@H]1N=CO[C@@]1(Cl)C(=O)F >> C/C(NC=O)=C(/Cl)C(=O)F  -8.0
C[C@H]1N=CO[C@@]1(Cl)C(=O)F >> C[C@H]1N=CO[C@]1(F)Cl.[C-]#[O+]  8.1
FC/C=C/C/C=C\S >> FCC[C@H]1C[C@H]1C=S  2.0
FC/C=C/C/C=C\S >> FCCC1CC=CS1  -20.3
FC/C=C/C/C=C\S >> FC[C@H]1CC[C@H]1C=S  1.4
FC/C=C/C/C=C\S >> FCC1CCC=CS1  -22.1
FC/C=C/C/C=C\S >> C=C/C=C\C=C/S.F  4.0
FC/C=C/C/C=C\S >> C=C=CC/C=C\S.F  22.8
CC/C(C)=C(/C)SC(O)CN >> CCC(C)C(C)=S.NCC=O  13.5
CC/C(C)=C(/C)SC(O)CN >> C/C=C(/C)C(C)=S.NCCO  22.3
CC/C(C)=C(/C)SC(O)CN >> C/C=C(\C)CC.NCC(O)=S  9.2